Computed reactions, easiest found (electronic energies, gas phase; products apart; closed-shell steps only)

# C=C1S[C@](C)(CN)CC[C@H]1C

| product | barrier (kcal/mol) | reaction energy (kcal/mol) | kind |
|---|---|---|---|
| C=C(CN)CCC(C)C(C)=S | 60.7 ± 0.8 | 18.8 ± 0.8 |  |
| C=C(S)C(C)C/C=C(\C)CN | 69.9 ± 0.8 | 22.0 ± 0.8 |  |
| C=C(CN)CCC(C)C(=C)S | 74.3 ± 0.8 | 23.2 ± 0.8 |  |
| C=C=C(C)CCC(C)(S)CN | 91.5 ± 0.8 | 32.2 ± 0.8 |  |
| C[C@@]1(CN)CC[C@H]2CC[C@H]2S1 | 100.9 ± 2.2 | 7.8 ± 0.8 |  |
| C=C1S[C@@H](C)CC[C@H]1C.C=N | 108.6 ± 0.8 | 23.7 ± 0.8 |  |
| C[C@@H]1CC[C@]2(C)S[C@@H]1C[C@@H]2N | 115.8 ± 0.8 | 69.6 ± 0.8 |  |
| C[C@@H]1C[C@H]2C[C@@H]1S[C@]2(C)CN | 130.9 ± 0.8 | -9.3 ± 0.8 |  |

# CC[C@H]1CC(=O)[C@H](N)S1

| product | barrier (kcal/mol) | reaction energy (kcal/mol) | kind |
|---|---|---|---|
| CCC(S)CC(=O)C=N | 64.2 ± 0.6 | 14.8 ± 0.6 |  |
| C=C(O)C(N)S/C=C/C | 69.8 ± 0.6 | 27.4 ± 0.6 |  |
| C=C(O)C(N)S/C=C\C | 72.2 ± 0.6 | 28.1 ± 0.6 |  |
| CCC(=S)C/C(O)=C/N | 73.5 ± 2.1 | 20.5 ± 0.6 |  |
| CCC1CC2(O)[C-](N)[S+]12 | 77.2 ± 0.7 | 65.3 ± 0.6 |  |
| CC[C@H]1C[C@](O)([C]N)S1 | 77.3 ± 0.7 | 48.9 ± 0.6 |  |